Calculated reactions, lowest barriers found (gas phase, no zero-point energy; relative to separate molecules; ±0.7 kcal/mol)

# FC(F)CN=C=S.O=CO

| product | barrier (kcal/mol) | reaction energy (kcal/mol) |
|---|---|---|
| O=CO/C(S)=N\CC(F)F | 26.2 | 4.7 |
| O=COS[C]NCC(F)F | 27.7 | 24.1 |
| O=CS/C(O)=N/CC(F)F | 52.3 | 5.6 |
| OCOC(=S)/N=C/C(F)F | 63.2 | 17.9 |
| O=COS/C=N/CC(F)F | 75.3 | 18.9 |